Computed activation energies (gas phase, electronic energies; relative to separate molecules; closed-shell steps only; from a machine-learned potential)

CC/[C:1](=[N:2]\CCCS)[NH:3][NH2:4]>>CC[C:1][NH:2]CCCS.[NH:3]=[NH:4]
broken C1–N3, N4–H5; formed N2–H5
Ea = 74.2 ± 0.7 kcal/mol

* * *

F/[CH:4]=C(\CCP)[NH:3][CH2:2][OH:1]>>F[CH2:4]C(CCP)=[NH:3].[O:1]=[CH2:2]
broken O1–H5, C2–N3; formed C4–H5
Ea = 34.0 ± 0.6 kcal/mol

F/C=C(\CCP)[NH:3][CH2:2][OH:1]>>F/C=C(\CCP)[NH2:3].[O:1]=[CH2:2]
broken O1–H4, C2–N3; formed N3–H4
Ea = 49.2 ± 0.6 kcal/mol

F/C=C(\CCP)[NH:3][CH2:2][OH:1]>>F/C=C(\CCP)[N:3]=[CH2:2].[OH2:1]
broken O1–C2, N3–H4; formed O1–H4
Ea = 60.1 ± 0.6 kcal/mol

OC[NH:1]/C(CCP)=[CH:2]/F>>OC/[N:1]=C(\CCP)[CH2:2]F
broken N1–H3; formed C2–H3
Ea = 61.1 ± 0.6 kcal/mol

OCN/[C:1](CC[PH2:3])=[CH:2]/F>>OCN[C@H:1]1CC[PH:3][C@H:2]1F
broken P3–H4; formed C1–H4, C2–P3
Ea = 62.8 ± 0.6 kcal/mol

* * *

C[C@@H]1C=C[C@H:1]([F:2])[CH2:3]1>>CC1C=C[CH:1]=[CH:3]1.[FH:2]
broken C1–F2, C3–H4; formed F2–H4
Ea = 54.9 ± 0.5 kcal/mol

C[C@@H]1C=[CH:1][C@H:2]([F:3])C1>>CC1C=[C:1]=[CH:2]C1.[FH:3]
broken C1–H4, C2–F3; formed F3–H4
Ea = 76.4 ± 0.6 kcal/mol

C[C@@H:1]1C=C[C@H:2](F)[CH2:3]1>>C[C:1](=C/C=[CH:2]/F)[CH3:3]
broken C1–H4, C2–C3; formed C3–H4
Ea = 86.6 ± 0.5 kcal/mol

C[C@@H:1]1C=C[C@H:2](F)[CH2:3]1>>C/[CH:1]=C/C=[C:2](/F)[CH3:3]
broken C1–C3, C2–H4; formed C3–H4
Ea = 88.6 ± 0.5 kcal/mol

* * *

C=C1NC1=[C:2]=O.ClC1[CH-][N+]#[C:1]O1>>C=C1[NH+]=C1/[C:2]([O-])=[C:1]1/N=CC(Cl)O1
formed C1–C2
Ea = -3.8 ± 0.8 kcal/mol

C=C1C(=C=O)[NH:2]1.ClC1[CH-][N+]#[C:1]O1>>C=C1C(=C=O)[N:2]1[C@@H:1]1N=C[C@H](Cl)O1
broken N2–H3; formed C1–N2, C1–H3
Ea = -1.3 ± 0.8 kcal/mol

ClC1OC#[N+][CH-:1]1.O=[C:3]=C1NC1=[CH2:2]>>[O-]/[C:3](C1=C([CH3:2])N1)=[C:1]1\[N+]#COC1Cl
broken C1–H4; formed C1–C3, H4–C2
Ea = 45.6 ± 0.8 kcal/mol

* * *

Br[CH:2](C[O-:1])[Br:3]>>Br[CH:2]1C[O:1]1.[Br-:3]
broken C2–Br3; formed O1–C2
Ea = 5.2 ± 0.4 kcal/mol

[O-][CH2:1][CH:2](Br)[Br:3]>>O=[CH:1][CH2:2]Br.[Br-:3]
broken C1–H4, C2–Br3; formed C2–H4
Ea = 18.7 ± 0.3 kcal/mol

Br[CH:2](Br)C[O-:1]>>Br[C-:2](Br)C[OH:1]
broken C2–H3; formed O1–H3
Ea = 27.9 ± 0.3 kcal/mol

* * *

CP(C(Br)C[O-:1])[CH3:2]>>CP(C(Br)C[OH:1])[CH2-:2]
broken C2–H3; formed O1–H3
Ea = 11.3 ± 0.5 kcal/mol

CP(C)[CH:2]([CH2:1][O-])[Br:3]>>CP(C)[CH2:2][CH:1]=O.[Br-:3]
broken C1–H4, C2–Br3; formed C2–H4
Ea = 18.1 ± 0.5 kcal/mol

CP(C)[CH:2](Br)C[O-:1]>>CP(C)[C-:2](Br)C[OH:1]
broken C2–H3; formed O1–H3
Ea = 31.2 ± 0.5 kcal/mol

C[P:3](C)[CH:2](Br)C[O-:1]>>C[P:3](C)[O:1]C[CH-:2]Br
broken C2–P3; formed O1–P3
Ea = 32.0 ± 0.5 kcal/mol

C[P:4]([CH:2](C[O-:1])[Br:3])[CH3:5]>>C/[P:4]=[CH:2]/C[O:1][CH3:5].[Br-:3]
broken C2–Br3, P4–C5; formed O1–C5
Ea = 66.4 ± 0.5 kcal/mol

* * *

C([O-:1])[CH:2]([Br:3])[O:4][CH3:5]>>C([O:1][CH3:5])[CH:2]=[O:4].[Br-:3]
broken C2–Br3, O4–C5; formed O1–C5
Ea = 31.3 ± 0.5 kcal/mol

* * *

Clc1ccc(C(Br)C[O-:1])[cH:2]c1>>Clc1ccc(C(Br)C[OH:1])[c-:2]c1
broken C2–H3; formed O1–H3
Ea = 12.4 ± 0.8 kcal/mol

Clc1ccc([CH:2](C[O-:1])[Br:3])[cH:4]c1>>ClC1=C[CH:4]2C(=[CH:2]C[O:1]2)C=C1.[Br-:3]
broken C2–Br3; formed O1–C4
Ea = 17.8 ± 0.8 kcal/mol

Clc1ccc([CH:2](Br)C[O-:1])cc1>>Clc1ccc([C-:2](Br)C[OH:1])cc1
broken C2–H3; formed O1–H3
Ea = 29.8 ± 0.8 kcal/mol